Computed reactant, transition state and product (electronic energies, gas phase; ±0.6 kcal/mol)

CCSCP(C)C → C=C.CP(C)CS (loss of ethylene)

Reactant (Å):
C 2.743 -1.101 0.577
C 1.983 -1.276 -0.726
S 0.665 -0.059 -0.977
C -0.568 -0.694 0.184
P -2.022 0.402 0.493
C -2.475 0.901 -1.214
C -1.173 1.932 1.045
H 3.538 -1.843 0.657
H 2.089 -1.221 1.439
H 3.187 -0.109 0.627
H 1.545 -2.272 -0.802
H 2.646 -1.146 -1.580
H -0.108 -0.864 1.158
H -0.947 -1.651 -0.179
H -1.641 1.337 -1.762
H -3.281 1.632 -1.151
H -2.847 0.038 -1.764
H -0.424 2.272 0.331
H -1.918 2.714 1.186
H -0.690 1.752 2.005

Transition state (Å), 75.4 kcal/mol above it:
C 2.687 -1.507 0.560
C 2.150 -2.122 -0.581
S 0.791 0.119 -0.938
C -0.564 -0.507 0.094
P -1.924 0.661 0.562
C -2.457 1.182 -1.113
C -0.978 2.152 1.052
H 3.723 -1.194 0.523
H 2.320 -1.823 1.527
H 2.010 -0.424 0.237
H 1.244 -2.708 -0.536
H 2.644 -2.068 -1.538
H -0.153 -0.943 1.009
H -1.057 -1.314 -0.452
H -1.611 1.522 -1.711
H -3.186 1.986 -1.020
H -2.940 0.346 -1.616
H -0.243 2.430 0.297
H -1.681 2.973 1.190
H -0.473 1.981 2.003

Product (Å), at 23.8 kcal/mol:
C 2.694 -2.399 0.695
C 2.169 -2.994 -0.374
S 0.736 0.628 -1.106
C -0.439 -0.119 0.065
P -1.876 0.942 0.523
C -2.417 1.542 -1.125
C -1.014 2.440 1.135
H 3.661 -1.917 0.656
H 2.173 -2.379 1.641
H 1.666 -0.329 -1.004
H 1.202 -3.476 -0.334
H 2.691 -3.019 -1.321
H 0.082 -0.363 0.991
H -0.832 -1.044 -0.355
H -1.617 2.031 -1.680
H -3.232 2.249 -0.981
H -2.795 0.706 -1.712
H -0.290 2.830 0.421
H -1.760 3.206 1.344
H -0.502 2.208 2.068

Changing bonds at start, saddle and product (Å; atoms numbered as listed): C1-H10 1.09, 1.32, 2.87; C2-S3 1.81, 2.64, 3.96; S3-H10 2.99, 1.78, 1.34


C=C(C)C(C)(C)C(F)C(=O)Br → C=C1C[C@@](O)(Br)[C@H](F)C1(C)C

Reactant (Å):
C -0.163 -1.953 0.696
C -0.665 -0.830 0.172
C -2.131 -0.529 0.276
C 0.255 0.188 -0.509
C 1.006 -0.458 -1.679
C -0.484 1.417 -1.041
C 1.301 0.596 0.537
F 2.043 1.681 0.104
C 0.678 1.013 1.875
O -0.227 1.756 2.027
Br 1.589 0.214 3.411
H 0.888 -2.204 0.634
H -0.801 -2.663 1.203
H -2.584 -0.430 -0.711
H -2.642 -1.329 0.807
H -2.306 0.406 0.807
H 1.570 -1.332 -1.359
H 1.695 0.258 -2.126
H 0.296 -0.776 -2.441
H 0.230 2.097 -1.499
H -1.197 1.114 -1.805
H -1.015 1.956 -0.262
H 1.997 -0.220 0.719

Transition state (Å), 42.6 kcal/mol above it:
C -0.087 -1.362 1.163
C -0.734 -0.751 0.063
C -2.078 -0.371 0.253
C 0.252 0.123 -0.698
C 1.059 -0.702 -1.704
C -0.394 1.312 -1.396
C 1.178 0.594 0.485
F 1.492 1.923 0.399
C 0.343 0.276 1.740
O -0.659 1.017 1.983
Br 1.469 -0.144 3.336
H 0.884 -1.814 1.012
H -0.695 -1.857 1.912
H -2.565 0.227 -0.506
H -2.718 -1.083 0.760
H -1.678 0.420 1.156
H 1.513 -1.575 -1.236
H 1.853 -0.086 -2.125
H 0.422 -1.042 -2.520
H 0.373 1.905 -1.888
H -1.097 0.967 -2.154
H -0.914 1.956 -0.690
H 2.115 0.037 0.492

Product (Å), at -6.0 kcal/mol:
C -0.313 -1.059 1.402
C -0.747 -0.799 -0.023
C -1.806 -1.347 -0.613
C 0.201 0.204 -0.673
C 0.938 -0.407 -1.864
C -0.540 1.464 -1.118
C 1.198 0.507 0.468
F 1.695 1.783 0.423
C 0.435 0.219 1.755
O -0.399 1.287 2.026
Br 1.666 -0.076 3.271
H 0.377 -1.904 1.445
H -1.135 -1.256 2.090
H -2.054 -1.124 -1.642
H -2.452 -2.036 -0.087
H -0.965 1.051 2.767
H 1.435 -1.337 -1.585
H 1.688 0.290 -2.242
H 0.239 -0.627 -2.670
H 0.156 2.177 -1.556
H -1.281 1.195 -1.871
H -1.047 1.942 -0.284
H 2.045 -0.179 0.417

Bond lengths, start to saddle to product (Å; atoms in order): C3-H16 1.09, 1.26, 4.23; C1-C9 3.30, 1.79, 1.52; O10-H16 2.76, 1.44, 0.96